Computed reactions, easiest found (gas phase, no zero-point energy; reactants and products apart; from a machine-learned potential, ±0.03 eV)

**C=C=C(SC(C)O)C(C)C**
* C=CC(=S)C(C)C.CC=O, activation energy 1.40 eV, ΔE = -0.05 eV  (loss of acetaldehyde)
* C=CC(=S)C(C)C.C=CO, activation energy 2.02 eV, ΔE = 0.35 eV
* C=C=C(S)C(C)C.CC=O, activation energy 2.08 eV, ΔE = 0.68 eV  (loss of acetaldehyde)
* CC1=C(C(C)C)SC1(C)O, activation energy 3.72 eV, ΔE = -0.92 eV

**C=C(C)N1OC=C1F.NC1=CC=CN1**
* CC(C)(C1C=NC(N)=C1)N1OC=C1F, activation energy 1.71 eV, ΔE = -0.66 eV  (addition)
* C=C(C)N1O[C@H]([C@H]2C=NC(N)=C2)[C@H]1F, activation energy 1.82 eV, ΔE = -1.23 eV  (addition)